Computed barriers for different R in [R]C1NC(=O)C1Cl (retro-[2+2] cycloaddition) (gas phase, no zero-point energy; products apart; closed-shell steps only; lowest routes found)

R = trifluoromethyl: O=C1N[C@@H](C(F)(F)F)[C@@H]1Cl → N=CC(F)(F)F.O=C=CCl

| R | barrier (kJ/mol) | reaction energy (kJ/mol) |
|---|---|---|
| 4-chlorophenyl | 223 ± 4 | 166 ± 4 |
| isopropenyl | 254 ± 3 | 165 ± 3 |
| trifluoromethyl | 261 ± 9 | 188 ± 3 |
| oxiranyl | 271 ± 3 | 177 ± 3 |
| H | 276 ± 2 | 187 ± 2 |